[4+2] cycloaddition: 10 computed examples (gas phase, electronic energies; relative to separate molecules; closed-shell steps only; machine-learned potential, ±0.04 eV)

barrier in eV
C=CC(=C)C=N.CNC1=C(F)C1 → CN[C@]12CC(C=N)=CC[C@@]1(F)C2: 0.61
FC1=CCN=N1.N/C(Br)=C\O → N[C@]1(Br)[C@H](O)[C@H]2CN1N=C2F: 0.91
FC1=CCN=N1.N/C(Br)=C\O → N[C@]1(Br)[C@H]2CN(N=C2F)[C@@H]1O: 0.99
C1=CONC=N1.COC1=CCS1 → CO[C@]12SC[C@H]1[C@@H]1C=N[C@H]2NO1: 1.01
C1=CONC=N1.COC1=CCS1 → CO[C@]12SC[C@H]1[C@H]1C=N[C@@H]2NO1: 1.12
C#CCNNC.C=CC(O)=C=O → CNNCC1=CCC=C(O)C1=O: 1.16
C=CC1=NNC1.NP(F)C=C=O → NP(F)C1CC=C2CNN2C1=O: 1.18
CC1=CC1N=N.O=CC(=O)C=O → C[C@]12OC(C=O)=CO[C@H]1[C@H]2N=N: 1.31
C=CN=C=O.O=C1CSC1O → O=C1N=CCO[C@]12CS[C@H]2O: 1.78
C=CC(=N)C#N.O=C1C=NO1 → N#CC(=N)C1CN2C=C(O1)O2: 3.32